Isomers, calculated energies in kcal/mol (gas phase, no zero-point energy; best shapes found; ±0.6 kcal/mol)

CC1(C)CCC(=N)S1 < CC1(S)CCC(=N)C1 < CC1(S)C=C(N)CC1 < C=C(C)CCC(N)=S < C[C@@]12CC[C@@](N)(C1)S2 < C=C(N)CCC(C)=S
0.0, 8.0, 8.5, 11.8, 12.9, 23.4

C/C(=C/[C@@H](C)N)[C@H](C)O < C[C@@H]1O[C@]1(C)C[C@@H](C)N < C[C@H]([C@H]1N[C@@H]1C)[C@H](C)O
0.0, 8.2, 12.0

CC(C)N[SiH2]C(C)O < CC(C)NC(C)(O)[SiH3] < [CH2-]C(O)([SiH3])[NH2+]C(C)C
0.0, 22.5, 81.9

COC(C)(C)[SiH2]C < COC(C)(C)C[SiH3] < [CH2-][OH+]C(C)(C)C[SiH3]
0.0, 3.3, 84.2